Loss of ethanol, calculated (gas phase, electronic energies; products apart; closed-shell steps only; ±3 kJ/mol)

reaction energy, barrier in kJ/mol
CCO/C(C)=C(/C)N → C=C=C(C)N.CCO: 138, 323
CCOCC#CCSC → C=C=C=CSC.CCO: 76, 284
C[C@H](CN)[C@H](N)CCO → CC(C=N)CN.CCO: 83, 448
CCOC(O)(OC)/C(Cl)=C/O → CCO.COC(=O)/C(Cl)=C/O: -9, 171
C[C@H](O)[C@](C)(N)NN → C/C(N)=N/N.CCO: 35, 337
CCN(CO)CF → C=NCF.CCO: 86, 363